Computed barriers and reaction energies (electronic energies, gas phase; reactants and products apart; closed-shell steps only; machine-learned potential)

C[C@@:1]1([NH:2]OSF)[C@@H](F)[NH:3]1>>C/[C:1](C(F)[NH2:3])=[N:2]\OSF
broken C1-N3, N2-H4; formed N3-H4
barrier 41 ± 1 kcal/mol, energy change -27 ± 1 kcal/mol

C[C@]1(NOSF)[NH:1][C@@H:2]1[F:3]>>CC1(NOSF)[N:1]=[CH:2]1.[FH:3]
broken N1-H4, C2-F3; formed F3-H4
barrier 63 ± 1 kcal/mol, energy change 21 ± 1 kcal/mol

C[C@@:1]1([NH:2]OSF)[C@@H](F)[NH:3]1>>C/[C:1](C(F)[NH2:3])=[N:2]/OSF
broken C1-N3, N2-H4; formed N3-H4
barrier 73 ± 1 kcal/mol, energy change -26 ± 1 kcal/mol

---

O=C1CSSC(C=[S:1])=C1[OH:2]>>O=C1CSS/C(=C/[SH:1])C1=[O:2]
broken O2-H3; formed S1-H3
barrier 11 ± 1 kcal/mol, energy change 5 ± 1 kcal/mol

S=C[C:3]1=C([OH:4])[C:2](=[O:1])CSS1>>S=C[C@@:3]12SSC[C@:2]1([OH:1])C2=[O:4]
broken O4-H5; formed O1-H5, C2-C3
barrier 42 ± 1 kcal/mol, energy change 40 ± 1 kcal/mol

C(C1=C([OH:7])[C:2](=[O:1])[CH2:3][S:4][S:5]1)=[S:6]>>C1=C(C([CH:2]([OH:1])[CH:3]=[S:4])=[O:7])[S:5][S:6]1
broken C3-H8, S4-S5, O7-H9; formed O1-H9, C2-H8, S5-S6
barrier 60 ± 1 kcal/mol, energy change 21 ± 1 kcal/mol

OC1=C(C=S)SS[CH2:2]C1=[O:1]>>OC1=C(C=S)SS[CH:2]=C1[OH:1]
broken C2-H3; formed O1-H3
barrier 68 ± 1 kcal/mol, energy change 6 ± 1 kcal/mol

O=C1C[S:1][S:2]C(C=S)=C1[OH:3]>>O=C(C[SH:1])C(C(C=S)=[S:2])=[O:3]
broken S1-S2, O3-H4; formed S1-H4
barrier 69 ± 1 kcal/mol, energy change 28 ± 1 kcal/mol

O=[C:1]1C(O)=C(C=[S:5])[S:4][S:3][CH2:2]1>>O=[C:1]=C(O)C1=C[S:5][S:4]1.[CH2:2]=[S:3]
broken C1-C2, S3-S4; formed S4-S5
barrier 76 ± 1 kcal/mol, energy change 71 ± 1 kcal/mol

---

C1CSC([SH:3])C1.CC=[C:1]=[CH:2]C>>C/C=[C:1](\[CH2:2]C)[S:3]C1CCCS1
broken S3-H4; formed C1-S3, C2-H4
barrier 52 ± 1 kcal/mol, energy change -35 ± 1 kcal/mol

CC=[C:2]=[CH:1]C.S[CH:3]1CCCS1>>C/C=[CH:2]\[C@@H:1](C)[C@@:3]1(S)CCCS1
broken C3-H4; formed C1-C3, C2-H4
barrier 84 ± 1 kcal/mol, energy change -34 ± 1 kcal/mol

---

C[C:1]1=NC(Cl)=C[C:2]1(C)[NH2:3]>>C[C:1]1([NH2:3])N=C(Cl)C=[C:2]1C
broken C2-N3; formed C1-N3
barrier 34 ± 1 kcal/mol, energy change -8 ± 1 kcal/mol

C[C:1]1=NC(Cl)=C[C:2]1(N)[CH3:3]>>C[C:1]1([CH3:3])N=C(Cl)C=[C:2]1N
broken C2-C3; formed C1-C3
barrier 35 ± 1 kcal/mol, energy change -12 ± 1 kcal/mol

CC1=NC(Cl)=[CH:1][C:2]1(N)[CH3:3]>>CC1=[C:2](N)[CH:1]([CH3:3])C(Cl)=N1
broken C2-C3; formed C1-C3
barrier 46 ± 1 kcal/mol, energy change -5 ± 1 kcal/mol

CC1=NC(Cl)=[CH:1][C:2]1(C)[NH2:3]>>CC1=[C:2](C)[CH:1]([NH2:3])C(Cl)=N1
broken C2-N3; formed C1-N3
barrier 58 ± 1 kcal/mol, energy change -2 ± 1 kcal/mol

CC1([NH2:3])[C:1](C)=NC(Cl)=[CH:2]1>>C[C@@]12[C@@:1](C)(N=C(Cl)[CH2:2]1)[NH:3]2
broken N3-H4; formed C1-N3, C2-H4
barrier 68 ± 1 kcal/mol, energy change 7 ± 1 kcal/mol

C[C:1]1=NC(Cl)=[CH:2]C1(N)[CH3:3]>>C[C@@H:1]1N=C(Cl)[C@@H:2]2[C@@]1(N)[CH2:3]2
broken C3-H4; formed C1-H4, C2-C3
barrier 74 ± 1 kcal/mol, energy change 8 ± 1 kcal/mol

---

C=N[C:1](F)([CH3:2])[Cl:3]>>C=N[C:1](F)=[CH2:2].[ClH:3]
broken C1-Cl3, C2-H4; formed Cl3-H4
barrier 40 ± 1 kcal/mol, energy change 19 ± 1 kcal/mol

C[C:2](F)(N=[CH2:1])[Cl:3]>>C[C-:2](F)[N+]#[CH:1].[ClH:3]
broken C1-H4, C2-Cl3; formed Cl3-H4
barrier 44 ± 1 kcal/mol, energy change 51 ± 1 kcal/mol

C=N[C:1](Cl)([CH3:2])[F:3]>>C=N[C:1](Cl)=[CH2:2].[FH:3]
broken C1-F3, C2-H4; formed F3-H4
barrier 54 ± 1 kcal/mol, energy change 16 ± 1 kcal/mol

C=N[C:1](F)([CH3:2])[Cl:3]>>C=N[CH:1](F)[CH2:2][Cl:3]
broken C1-Cl3, C2-H4; formed C1-H4, C2-Cl3
barrier 75 ± 1 kcal/mol, energy change 3 ± 1 kcal/mol

C=N[C:1](Cl)([CH3:2])[F:3]>>C=N[CH:1](Cl)[CH2:2][F:3]
broken C1-F3, C2-H4; formed C1-H4, C2-F3
barrier 91 ± 1 kcal/mol, energy change 7 ± 1 kcal/mol

---

C1[S:3][CH:2]([OH:1])[N:4]1[OH:5].FC(=[S:6])[CH2:7][SiH3:8]>>C1[S:3][N:4]1[CH:2]=[O:1].FC([SH:6])=[CH2:7].[OH:5][SiH3:8]
broken O1-H9, C2-S3, N4-O5, C7-Si8; formed S3-N4, O5-Si8, H9-S6
barrier 32 ± 1 kcal/mol, energy change -22 ± 1 kcal/mol

---

CC(C)[C@:1]1(N)[C:2](N)=[C:3]2C[C@H:4]12>>CC(C)/[C:1](N)=[CH:4]\C[C:3]#[C:2]N
broken C1-C2, C3-C4
barrier 28 ± 1 kcal/mol, energy change -34 ± 1 kcal/mol

CC([C@]1(N)[C:2](N)=[C:3]2C[C@H:4]12)[CH3:1]>>C[C@H]1[C@]2(N)[C@:2]3(N)[C@@H:3](C[C@H:4]23)[CH2:1]1
broken C1-H5, C3-C4; formed C1-C3, C2-C4, C3-H5
barrier 36 ± 1 kcal/mol, energy change -51 ± 1 kcal/mol

CC(C)[C@:1]1(N)C(N)=C2C[C@@H:2]21>>CC(C)/[C:1](N)=C(\N)C1=[CH:2]C1
broken C1-C2
barrier 40 ± 1 kcal/mol, energy change -25 ± 1 kcal/mol

C[CH:1](C)[C@:2]1(N)C(N)=[C:3]2[CH2:4][C@H:5]12>>C[CH2:1]C.NC1=[C:3]=[CH:4][CH:5]=[C:2]1N
broken C1-C2, C3-C5, C4-H6; formed C1-H6
barrier 66 ± 1 kcal/mol, energy change 8 ± 2 kcal/mol

---

CO[C@@H:1]1C=N[C@@:2](F)([Br:3])C1>>CO[C:1]1=CN=[C:2](F)C1.[BrH:3]
broken C1-H4, C2-Br3; formed Br3-H4
barrier 35 ± 1 kcal/mol, energy change 13 ± 1 kcal/mol

CO[C@H]1C[C@:2](F)([Br:3])N=[CH:1]1>>CO[C@H]1C[C:2](F)=N[C@@H:1]1[Br:3]
broken C2-Br3; formed C1-Br3
barrier 39 ± 1 kcal/mol, energy change -5 ± 1 kcal/mol

F[C@]1(Br)C[C@H:3]([O:2][CH3:1])C=[N:4]1>>FC1(Br)C[CH:3]=C[NH:4]1.[CH2:1]=[O:2]
broken C1-H5, O2-C3; formed N4-H5
barrier 60 ± 1 kcal/mol, energy change 11 ± 1 kcal/mol

CO[C@H]1C[C@@:2](Br)([F:3])N=[CH:1]1>>CO[C@H]1C[C:2](Br)=N[C@H:1]1[F:3]
broken C2-F3; formed C1-F3
barrier 64 ± 1 kcal/mol, energy change 0 ± 1 kcal/mol

CO[C@@H]1C=N[C@:1](Br)([F:2])[CH2:3]1>>COC1C=N[C:1](Br)=[CH:3]1.[FH:2]
broken C1-F2, C3-H4; formed F2-H4
barrier 67 ± 1 kcal/mol, energy change 20 ± 1 kcal/mol

C[O:1][C@@H:2]1C=N[C@@](F)(Br)[CH2:3]1>>C[OH:1].FC1(Br)N=C[CH:2]=[CH:3]1
broken O1-C2, C3-H4; formed O1-H4
barrier 69 ± 1 kcal/mol, energy change 20 ± 1 kcal/mol